Calculated barriers (electronic energies, gas phase; closed-shell steps only)

Reactant: CC1(C)CCC(F)(C#CO)O1
Product: CC1(C)CCC(=C=C=O)O1.F
Barrier: 37.2 ± 0.8 kcal/mol

Reactant: CC1(C)CCC(F)(C#CO)O1
Product: CC(C)(O)CCC(F)=C=C=O
Barrier: 43.8 ± 0.8 kcal/mol

Reactant: CC1(C)CCC(F)(C#CO)O1
Product: CC1(C)CC=C(C#CO)O1.F
Barrier: 46.4 ± 0.8 kcal/mol

Reactant: CC1(C)CCC(F)(C#CO)O1
Product: CC1(C)CCC(F)(C=C=O)O1
Barrier: 61.6 ± 0.8 kcal/mol

* * *

Reactant: C[C@@H]1C[C@@H](C)[C@@H](Cl)CO1
Product: C[C@@H]1C[C@@H](C)C=CO1.Cl
Barrier: 57.9 ± 0.6 kcal/mol

Reactant: C[C@@H]1C[C@@H](C)[C@@H](Cl)CO1
Product: C[C@@H]1C[C@@H](C)O[C@H](Cl)C1
Barrier: 60.9 ± 0.7 kcal/mol

Reactant: C[C@@H]1C[C@@H](C)[C@@H](Cl)CO1
Product: C/C=C\[C@@H](C)[C@@H](Cl)CO
Barrier: 84.7 ± 0.6 kcal/mol

Reactant: C[C@@H]1C[C@@H](C)[C@@H](Cl)CO1
Product: C=C(Cl)[C@H](C)C[C@@H](C)O
Barrier: 86.0 ± 0.6 kcal/mol

Reactant: C[C@@H]1C[C@@H](C)[C@@H](Cl)CO1
Product: CCC[C@@H](C)[C@@H](Cl)C=O
Barrier: 90.8 ± 2.1 kcal/mol

Reactant: C[C@@H]1C[C@@H](C)[C@@H](Cl)CO1
Product: C=COCC(Cl)C(C)C
Barrier: 116.9 ± 0.7 kcal/mol

* * *

Reactant: C=N/C(S)=C(\C)C(C)C
Product: C=[NH+]/C([S-])=C(\C)C(C)C
Barrier: 33.5 ± 0.6 kcal/mol

Reactant: C=N/C(S)=C(\C)C(C)C
Product: CC(C)C1(C)CN=C1S
Barrier: 38.7 ± 0.6 kcal/mol

Reactant: C=N/C(S)=C(\C)C(C)C
Product: C=C(/C(S)=N\C)C(C)C
Barrier: 39.3 ± 0.7 kcal/mol

Reactant: C=N/C(S)=C(\C)C(C)C
Product: C/N=C1\SC1(C)C(C)C
Barrier: 44.9 ± 2.1 kcal/mol

Reactant: C=N/C(S)=C(\C)C(C)C
Product: C.C=NC(=S)/C(C)=C\C
Barrier: 65.0 ± 0.6 kcal/mol

Reactant: C=N/C(S)=C(\C)C(C)C
Product: C/N=C(/S)[C@@]1(C)C[C@H]1C
Barrier: 72.1 ± 0.7 kcal/mol

Reactant: C=N/C(S)=C(\C)C(C)C
Product: CC(C)C1CCN=C1S
Barrier: 76.3 ± 0.6 kcal/mol